Calculated relative energies of isomers, kJ/mol (electronic energies, gas phase; best shapes found; from a machine-learned potential)

isomer,energy
N#C[C@H]1C[C@H](CCN)CC1=O,0
N=C=C1CC(CCN)CC1=O,79 ± 3
CC(CCN)CC(=C=O)C#N,81 ± 3

---

isomer,energy
OCC1N=COP1Br,0
O=CNP1OCC1Br,67 ± 3
OCC(Br)P12=NC1O2,128 ± 3
O=C/N=P\C(Br)CO,148 ± 3
O=C/N=P/C(Br)CO,153 ± 3

---

isomer,energy
N=C1CCC(NCC=O)O1,0
CCC(NCC=O)OC#N,67 ± 3
CCC(N/C=C/O)OC#N,106 ± 3

---

isomer,energy
C=C(C=C=O)C(=S)Cl,0
CC(=C=C=O)C(=S)Cl,70 ± 2
CC1=C(Cl)S[C]C1=O,131 ± 2
C=C1C(=C=O)C1(S)Cl,155 ± 2
C[C@]12S[C@@]1(Cl)C2=C=O,195 ± 2
CC1=C2C(=O)SC12Cl,207 ± 2
CC1=C(Cl)SOC#C1,346 ± 2

---

isomer,energy
C=C1C[C@]2(S)CO[C@]2(C)O1,0
C=C(OC)C(=S)CC(C)=O,16 ± 3
C=C1OCC1(S)CC(C)=O,26 ± 3
CC(=O)C[C@]12CO[C@@]1(C)S2,28 ± 3
C=C1OCC1(S)/C=C(/C)O,71 ± 3

---

isomer,energy
CCC1=CC(C)OC1,0
C/C=C\C(=C/O)CC,23 ± 1
C=C/C=C(/CC)CO,47 ± 1
C=C(/C=C\CO)CC,59 ± 1
CCC1(CO)C=CC1,89 ± 1